Loss of ammonia, calculated reaction energy and barrier (electronic energies, gas phase; products apart; closed-shell steps only; ±3 kJ/mol)

reaction energy, barrier in kJ/mol
CC(N)(O)C1(C)CCC1 → CC(=O)C1(C)CCC1.N: 28, 168
CO[C@H](CCP)[C@H](N)O → COC(C=O)CCP.N: 60, 189
COC(=O)C(CC=O)NN → COC(=O)C(=N)CC=O.N: -57, 236
NC/C(S)=C(/O)CS → C=C(S)C(=O)CS.N: 29, 248
CC/N=C(\Br)N(C)N → C=N/C(Br)=N/CC.N: -15, 292
C=C(C)SC(=S)N(N)CCC → C=C(C)SC(=S)/N=C/CC.N: -11, 342